Calculated reactions and barriers (gas phase, electronic energies; products apart; closed-shell steps only; machine-learned potential, ±3 kJ/mol)

CCP(C)[CH:1]([OH:2])[NH:3]C>>CCP(C)[CH:1]=[O:2].C[NH2:3]
broken C1-N3, O2-H4; formed N3-H4
Ea = 161 kJ/mol, ΔE = 59 kJ/mol

CCP(C)[CH:1]([OH:2])[NH:3]C>>CCP(C)/[CH:1]=[N:3]/C.[OH2:2]
broken C1-O2, N3-H4; formed O2-H4
Ea = 209 kJ/mol, ΔE = 38 kJ/mol

CCP(C)[CH:1]([OH:2])[NH:3]C>>CCP(C)/[CH:1]=[N:3]\C.[OH2:2]
broken C1-O2, N3-H4; formed O2-H4
Ea = 220 kJ/mol, ΔE = 48 kJ/mol

CCP(C)[CH:1]([OH:2])[NH:3][CH3:4]>>CCP(C)[CH:1]=[NH:3].[OH:2][CH3:4]
broken C1-O2, N3-C4; formed O2-C4
Ea = 389 kJ/mol, ΔE = 84 kJ/mol

---

C/C([CH2:1][CH2:2][OH:3])=[C:4](/C)NN>>CC(=[CH2:1])[CH:4](C)NN.[CH2:2]=[O:3]
broken C1-C2, O3-H5; formed C4-H5
Ea = 209 kJ/mol, ΔE = 90 kJ/mol

C/[C:1](CC[OH:2])=[C:3](/C)NN>>C[C@@H:1]1CC[O:2][C@@:3]1(C)NN
broken O2-H4; formed C1-H4, O2-C3
Ea = 233 kJ/mol, ΔE = -65 kJ/mol

C/[C:1](CCO)=[C:2](/C)[NH:3]N>>C[C@:1]1(CCO)[C@H:2](C)[N:3]1N
broken N3-H4; formed C1-N3, C2-H4
Ea = 294 kJ/mol, ΔE = 40 kJ/mol

C/C(NN)=C(/C)[CH2:1][CH2:2][OH:3]>>C/C(NN)=C(/C)[CH:1]=[CH2:2].[OH2:3]
broken C1-H4, C2-O3; formed O3-H4
Ea = 306 kJ/mol, ΔE = 37 kJ/mol

C/[C:1](CC[OH:2])=[C:3](/C)NN>>C[C@@:1]1([C@H:3](C)NN)CC[O:2]1
broken O2-H4; formed C1-O2, C3-H4
Ea = 310 kJ/mol, ΔE = 31 kJ/mol